[R]CN=C=S with ozone (hydrogen transfer between molecules): computed barriers against R (gas phase, no zero-point energy; relative to separate molecules; products in contact; lowest routes found; machine-learned potential, ±2 kcal/mol)

R = methyl: CCN=C=S.O=[O+][O-] → C/C=N/C#[S+].[O-]OO

| R | barrier (kcal/mol) | reaction energy (kcal/mol) |
|---|---|---|
| methyl | 20.6 | +9.7 |
| isopropyl | 20.9 | +10.3 |
| phenoxy | 21.7 | +8.8 |
| hydroxymethyl | 24.8 | +6.2 |
| fluoro | 25.6 | +13.3 |